Isomers, calculated energies in eV (gas phase, electronic energies; best shapes found; ±0.02 eV)

C=C/C=C/c1cccs1  0.00
C=C=CCc1cccs1  0.84
C=C=C/C=C1\C=CCS1  1.31
C#CCC1C=CSC1=C  1.67
C#C[C@H]1C[C@@]12CC=CS2  2.04

COC(=O)/C=C\C=C/S  0.00
COC(=O)C/C=C\C=S  0.07
COC(=O)CC=C=CS  0.77
CO[C@]1(O)C[C@H]1C#CS  2.31
CO/C([O-])=C/C=C1\C[SH+]1  2.39

CN(P)C(C=O)CS  0.00
CN(P)C1(CO)CS1  0.14
CN(P)/C(=C/O)CS  0.25

N#CCCc1ccco1  0.00
N#CC/C=C1\C=CCO1  0.69
N#CC/C=C\C=C\C=O  0.77
N#CCC=C=CCC=O  1.53

C=C1CN=CNC1  0.00
CC12CN=CN1C2  0.48
[C-]#[N+]CC(=C)CN  0.88
C=C1CN(C=N)C1  0.98
C=C1CN[C]NC1  1.01
C=CC/N=C\N=C  1.06

N#C[C@H]1C[C@H]1/C=C\Cl  0.00
N#C[C@H]1C[C@@H]1/C=C\Cl  0.02
N#C[C@H]1C[C@H]1/C=C/Cl  0.05
N#CCCC=C=CCl  0.39
C=C=N/C(C=C)=C\Cl  0.95
C=C=N/C(C=C)=C/Cl  0.97
N=C=CCC=C=CCl  1.56